[1,3] hydrogen shift, calculated reaction energy (gas phase, no zero-point energy; closed-shell steps only)

reaction energy in kJ/mol
- CN1CC=C(O)C(Br)=N1 → CN1CCC(=O)C(Br)=N1: -38 ± 3
- CCC1CCC(C)=NS1 → C=C1CCC(CC)SN1: 51 ± 3
- NC#CC1CN=C1N → N=C1NCC1C#CN: 1 ± 2
- CCC1CCNC(=S)S1 → CCC1CCN=C(S)S1: 41 ± 3
- C=C1OC(=O)NN(S)C1(C)C → C=C1OC(=O)[NH2+]N([S-])C1(C)C: 164 ± 3
- CCC(C#CO)OC(=O)CCl → CCC(C#CO)O/C(O)=C\Cl: 110 ± 3
- [NH2+]=CS → [NH3+]C=S: 73 ± 1
- C=C(N)C#CC#CC → CC#CC#CC(C)=N: -15 ± 2
- CC(=O)CN(C)C(S)C#CO → CC(=O)C[NH+](C)C([S-])C#CO: 55 ± 3
- CSCC(=S)N1CC1 → CS/C=C(\S)N1CC1: 43 ± 2